Calculated relative energies of isomers, kcal/mol (electronic energies, gas phase; best shapes found; ±0.7 kcal/mol)

[OH+]=CCc1ccncc1  0.0
OC[CH+]c1ccncc1  15.8
C=[O+]Cc1ccncc1  16.7
[OH2+]/C=C\c1ccncc1  22.3

C=C(C)C(=N)CCl  0.0
C=C(C)/C(N)=C\Cl  7.0
CC1=C(CCl)NC1  19.2
CC1(C)N=C1CCl  23.2
CC1(C)C(=N)C1Cl  24.0

CCPC1C(=O)COC1(C)C  0.0
C=C(C)C(PCC)C(=O)CO  12.0
C=C1CO[C@@H](CO)[C@H]1PCC  20.6

C=CC(CC(C)=O)/N=C/C[SiH3]  0.0
CC(=O)C/C=C/CC([SiH3])C=N  1.0
C=C[C@@H]1C=C(C)O[C@@H](C[SiH3])N1  1.4
C=CC(CC(C)=O)N/C=C\[SiH3]  3.8

CC(=O)CC1CC=CNC1  0.0
C=CCC(C=N)CC(C)=O  14.6
C=CC/N=C/CCC(C)=O  20.3
C=CCN/C=C/CC(C)=O  23.5
C=CC/[NH+]=C/C=C\C(C)[O-]  72.8

CCN(C)/C=N/NS  0.0
CCN(C)/C=N/[NH2+][S-]  5.7
CCN(C)/C=[NH+]/N[S-]  21.8